Loss of fluoride, calculated (electronic energies, gas phase; products in contact; closed-shell steps only; machine-learned potential, ±0.03 eV)

barrier, reaction energy in eV
C=C(CC[O-])OC(F)(F)F | C=C1CCOC(F)(F)O1.[F-] | 1.52 | -1.10
C=CCC([O-])C(F)(F)F | C=CCC1OC1(F)F.[F-] | 1.63 | 0.73
C=C(CF)CC[O-] | C=C1CCOC1.[F-] | 0.87 | -0.45
C=CCC([O-])CF | C=CCC(=C)O.[F-] | 2.53 | -0.28
C=C(CF)CC([O-])C1CC1 | C=C1COC(C2CC2)C1.[F-] | 0.99 | -0.31
C=C(CC([O-])CF)C(=O)O | C=C(O)CC(=C)C(=O)O.[F-] | 2.50 | -0.11